Computed reactions and their energies (gas phase, electronic energies; reactants and products apart; closed-shell steps only; from a machine-learned potential, ±3 kJ/mol)

CO[C:1](Cl)([OH:2])[O:3]C(C#N)=[O:4]>>CO[C:1](Cl)=[O:2].N#CC(=[O:3])[OH:4]
broken C1–O3, O2–H5; formed O4–H5
reaction energy -26 kJ/mol

CO[C:1](OC(=O)C#N)([OH:2])[Cl:3]>>CO[C:1](OC(=O)C#N)=[O:2].[ClH:3]
broken C1–Cl3, O2–H4; formed Cl3–H4
reaction energy -11 kJ/mol

C[O:1][C:2](Cl)(OC(=O)C#N)[OH:3]>>C[OH:1].N#CC(=O)O[C:2](Cl)=[O:3]
broken O1–C2, O3–H4; formed O1–H4
reaction energy +60 kJ/mol

---

CC(CNN)[N:3](C)[CH2:2][CH3:1]>>CC(CNN)[NH:3]C.[CH2:1]=[CH2:2]
broken C1–H4, C2–N3; formed N3–H4
reaction energy +92 kJ/mol

CCN(C)C(C)[CH2:1][NH:2][NH2:3]>>CCN(C)C(C)[CH:1]=[NH:2].[NH3:3]
broken C1–H4, N2–N3; formed N3–H4
reaction energy -52 kJ/mol

---

C[CH:1](OCCC(=O)O)[CH2:2][NH2:3]>>C[C:1](OCCC(=O)O)=[CH2:2].[NH3:3]
broken C1–H4, C2–N3; formed N3–H4
reaction energy +57 kJ/mol

CC(CN)OC[CH2:1][C:2](=O)[OH:3]>>CC(CN)OC[CH:1]=[C:2]=O.[OH2:3]
broken C1–H4, C2–O3; formed O3–H4
reaction energy +163 kJ/mol

CC(CN)OC[CH2:1][C:2](=O)[OH:3]>>CC(CN)OC[CH3:1].O=[C:2]=[O:3]
broken C1–C2, O3–H4; formed C1–H4
reaction energy -22 kJ/mol

CC(CN)OC[CH2:1][C:2](=O)[OH:3]>>CC(CN)OC[CH2:1][OH:3].[O+]#[C-:2]
broken C1–C2, C2–O3; formed C1–O3
reaction energy +114 kJ/mol

---

CC(C(OC[SiH3])=[CH2:2])=[CH2:1]>>CC1=C(OC[SiH3])[CH2:2][CH2:1]1
formed C1–C2
reaction energy +41 kJ/mol

CC(C(OC[SiH3:3])=[CH2:2])=[CH2:1]>>CC(=C1OC[SiH2:3][CH2:2]1)[CH3:1]
broken Si3–H4; formed C1–H4, C2–Si3
reaction energy -85 kJ/mol

C=C(C)[C:1](=[CH2:2])[O:3]C[SiH3]>>C=C(C)[C:1]#[CH:2].[SiH3]C[OH:3]
broken C1–O3, C2–H4; formed O3–H4
reaction energy +150 kJ/mol

C=C(OC[SiH3:3])[C:2](C)=[CH2:1]>>C=C1OC[SiH2:3][CH2:1][CH:2]1C
broken Si3–H4; formed C1–Si3, C2–H4
reaction energy -78 kJ/mol

---

N=[C:1]1[S+:2]2[CH2:3][B-:4]12CO>>N=[C:1]1[S:2][B:4](CO)[CH2:3]1
broken C1–B4, S2–C3; formed C1–C3
reaction energy -85 kJ/mol

---

C/C=N/[CH:3]=[CH2:2].C[CH2:1]C(N)NN>>C/C=N/[C@@H:3]([C@H:1](C)[C@H](N)NN)[CH3:2]
broken C1–H4; formed C1–C3, H4–C2
reaction energy -93 kJ/mol